Computed reactions and their energies (gas phase, no zero-point energy; closed-shell steps only; ±0.5 kcal/mol)

CC#CC#CC[SiH3]
* CC=C=C=C1C[SiH2]1, energy change +16.3 kcal/mol
* C=C=C=C=CC[SiH3], energy change +12.3 kcal/mol  ([1,5] hydrogen shift)